Hydrogen shift: 6 computed examples (electronic energies, gas phase; closed-shell steps only; from a machine-learned potential)

(reaction energy, barrier; kcal/mol)
ClC12CCC1=COC2>>Cl[C@@]12[CH-][O+]=C[C@H]1CC2  54.5 ± 0.6  67.7 ± 0.6
C/N=C1/CC(=O)N=C(C)O1>>C/N=c1/cc([O-])[nH+]c(C)o1  16.8 ± 0.7  77.8 ± 0.7
CC1ON=CN1C>>CC1=[N+](C)[CH-]NO1  53.4 ± 0.5  72.4 ± 0.5
CC(C)N1[C@@H]2C[C@@H]21>>CC(C)[NH+]1C2[CH-]C21  59.2 ± 0.5  66.6 ± 0.5
CC1=C(O)N(C)CS1>>CC1SC=[N+](C)[C-]1O  31.8 ± 0.6  64.2 ± 0.6
C1=CC2(CON2)NCN=1>>C1#[N+]CNC2(C1)CO[N-]2  12.5 ± 2.1  45.2 ± 0.6